Calculated relative energies of isomers, kcal/mol (gas phase, electronic energies; best shapes found; machine-learned potential, ±0.6 kcal/mol)

| isomer | energy |
|---|---|
| C=C(P)/C(Br)=N/CC | 0.0 |
| CC/N=C/C(=P)CBr | 1.9 |
| CCN=C=C(P)CBr | 10.5 |